Hydrogen transfer between molecules: 6 computed examples (gas phase, no zero-point energy; relative to separate molecules; products in contact; closed-shell steps only; machine-learned potential)

reaction energy, barrier in kJ/mol
B/C=C(\O)Cl.C=C(C)C(C)=N | B/C=C(\[O-])Cl.C=C(C)C(C)=[NH2+] | -11 ± 3 | -7 ± 3
N=C(Cl)C=O.OC1=NOC1S | OC1=NOC1[S-].[NH2+]=C(Cl)C=O | +97 ± 9 | 103 ± 9
CC1(CO)OP1.CC=C=CNC | C/C=C\C=[NH+]/C.CC1(CO)O[P-]1 | +41 ± 9 | 105 ± 4
N#CC1=CCN1.O=C(Cl)CNS | N#CC1=[NH+]CC1.[O-]/C(Cl)=C\NS | +110 ± 9 | 144 ± 9
CN=C1CCC1.OC#CSCO | C[N-]C1=CCC1.OC=C=[S+]CO | +154 ± 9 | 176 ± 9
CC(F)N(N)O.CN/C=C(/C)S | CC(F)N([NH-])O.CNCC(C)=[SH+] | +212 ± 9 | 255 ± 9